Loss of hydrogen, calculated reaction energy (gas phase, no zero-point energy; products apart; closed-shell steps only; ±2 kJ/mol)

reaction energy in kJ/mol
O[BH2-]/[NH+]=C/C(F)F → OB/N=C/C(F)F.[H][H]: -3
CS/C(C)=C(/S)C(C)(F)Cl → C=C(SC)C(=S)C(C)(F)Cl.[H][H]: 143
CCC(COC)/C(O)=C(\N)S → CCC(COC)C(=O)C(N)=S.[H][H]: 42
O[BH2-]/[NH+]=C/C(F)F → [H][H].[O-]B/[NH+]=C/C(F)F: 88
CC(O)NNP → CC1NNPO1.[H][H]: 13
CC[C@H](O)[C@@H](O)Br → CCC(=O)C(O)Br.[H][H]: 98